Calculated reactions (electronic energies, gas phase; reactants and products apart; ±0.6 kcal/mol)

C[OH:3].O=[S:1](Cl)(CO)=[O:2]>>C[O:3][S:1](=O)(Cl)(CO)[OH:2]
broken O3–H4; formed S1–O3, O2–H4
activation energy 35 kcal/mol   ΔE = +28 kcal/mol

C[OH:3].O=[S:1](=O)(CO)[Cl:2]>>C[O:3][S:1](=O)(=O)CO.[ClH:2]
broken S1–Cl2, O3–H4; formed S1–O3, Cl2–H4
activation energy 40 kcal/mol   ΔE = -9 kcal/mol